Calculated reactions (gas phase, no zero-point energy; relative to separate molecules; closed-shell steps only; machine-learned potential)

**C=C/C=C(\C)OO**

| product | barrier (eV) |
|---|---|
| C=CC(O)C(=C)O | 2.89 ± 0.02 |

---

**C=C1NC(=S)O1**

| product | barrier (eV) |
|---|---|
| C=C=O.N=C=S | 1.33 ± 0.02 |
| C=C=N.O=C=S | 1.70 ± 0.02 |

---

**COCC1=C([O-])NC(=O)C1SC**

| product | barrier (eV) |
|---|---|
| COCC1=CC(=O)NC1=O.C[S-] | 1.02 ± 0.04 |
| COC/C(=C/C(=O)SC)C(=N)[O-] | 1.27 ± 0.04 |

---

**C=C(C=S)CN.CNOC(O)O**

| product | barrier (eV) |
|---|---|
| CNOC(O)OC/C(=C\S)CN | 0.98 ± 0.04 |
| C=C(CN)[C@H](S)O[C@@H](O)ONC | 1.52 ± 0.04 |

---

**CC(=O)CC#CP1NO1**

| product | barrier (eV) |
|---|---|
| CC(=O)C=C=C=PNO | 2.14 ± 0.03 |
| C/C(O)=C\C#CP1NO1 | 2.60 ± 0.03 |
| C=C=CP1NO1.C=C=O | 2.90 ± 0.03 |
| C#CCC(C)=O.N#P=O | 3.01 ± 0.03 |
| C=C(O)CC#CP1NO1 | 3.08 ± 0.03 |
| CC1C=C=C(P2NO2)O1 | 3.18 ± 0.03 |

---

**C=CCN1CC1C**

| product | barrier (eV) |
|---|---|
| C=CC.CC1=NC1 | 2.32 ± 0.02 |
| C=CCNCC=C | 2.99 ± 0.02 |

---

**CN=C=C(C)OC#N**

| product | barrier (eV) |
|---|---|
| CC#CN(C)N=C=O | 1.58 ± 0.02 |
| C=C=C=NC.N=C=O | 1.80 ± 0.02 |
| CN=C=C(C)N=C=O | 2.73 ± 0.09 |

---

**C=CC(CC)N(CC)SCC**

| product | barrier (eV) |
|---|---|
| CC[C@H]1[C@H](C)[C@@H](C)SN1CC | 3.75 ± 0.04 |